Lowest calculated barriers found (gas phase, no zero-point energy; products apart; closed-shell steps only)

Reactions of CCC1(C=N)CCCO1

| product | barrier (kJ/mol) | reaction energy (kJ/mol) | kind |
|---|---|---|---|
| C=C.N/C=C1/CCCO1 | 262 ± 3 | 120 ± 3 | loss of ethylene |
| C/C=C(\C=N)CCCO | 292 ± 3 | 43 ± 3 |  |
| CCC(C=N)CCC=O | 332 ± 9 | 8 ± 3 |  |
| C=CCC(O)(C=N)CC | 354 ± 3 | 37 ± 3 |  |
| CC.N=C=C1CCCO1 | 358 ± 9 | 163 ± 3 | loss of ethane |
| C=C.CCCC(=O)C=N | 415 ± 3 | 102 ± 3 | loss of ethylene |

* * *

Reactions of C#CC(C)(NC)OC

| product | barrier (kJ/mol) | reaction energy (kJ/mol) | kind |
|---|---|---|---|
| C=C=C(C)NC.C=O | 170 ± 3 | 36 ± 2 | loss of formaldehyde |
| C=C=C(C)OC.C=N | 198 ± 2 | 67 ± 2 |  |
| C#C/C(C)=N/C.CO | 213 ± 2 | 57 ± 2 | loss of methanol |